Calculated relative energies of isomers, eV (electronic energies, gas phase; best shapes found)

C[C@@H]1CC[C@@](O)(CCl)[C@H](O)O1  0.00
C[C@@H]1CC[C@](Cl)(CO)[C@H](O)O1  0.14 ± 0.03
C[C@@H](O)CC[C@](O)(C=O)CCl  0.52 ± 0.03
C=CCCC(O)(CCl)C(O)O  0.71 ± 0.03
C/C=C/CC(O)(CCl)C(O)O  0.73 ± 0.03

C[Si@@H]1CC[C@@H](CC(C)(C)Cl)C1  0.00
CC(C)(Cl)CC1CC[SiH2]CC1  0.31 ± 0.03
CC(CCl)CC1CC[SiH2]CC1  0.43 ± 0.03

COC(C)CP  0.00
COCC(C)P  0.07 ± 0.02
CCC(P)OC  0.14 ± 0.02

CC(=C=CCl)C=C=O  0.00
C#COC(Cl)C#CC  1.97 ± 0.02
C#COC=C=C(C)Cl  2.03 ± 0.02

COC[O+]1COCC1C  0.00
COCOCC/C=[O+]/C  0.20 ± 0.02
COCC1C[O+](C)CO1  0.29 ± 0.02
COCC1C[O+]1COC  1.17 ± 0.02
COCOCC1C[O+]1C  1.24 ± 0.02
COC[O+](C)CC1CO1  1.27 ± 0.02

O=C/N=C(/O)C(F)[SiH3]  0.00
O=N/C=C(/O)C(F)[SiH3]  2.47 ± 0.02
O[C@@]1([C@@H](F)[SiH3])[C@H]2ON21  3.77 ± 0.02